Isomers by computed energy, kJ/mol (electronic energies, gas phase; best shapes found; from a machine-learned potential, ±3 kJ/mol)

| isomer | energy |
|---|---|
| C[C@H]1N[C@H](C)[C@@H](CO)C1=O | 0 |
| C[C@@H](N)[C@H]1CO[C@@H](C)C1=O | 15 |
| C=CC(=O)[C@H](CO)[C@@H](C)N | 69 |